Addition: 15 computed examples (gas phase, no zero-point energy; relative to separate molecules; closed-shell steps only; machine-learned potential)

barrier, reaction energy in kcal/mol
COC(=O)OCS(C)=O.Cl | COC(O)(Cl)OCS(C)=O | 24.9 ± 0.7 | 7.7 ± 0.7
Br.COC(=O)OCc1ccco1 | COC(=O)OCC1(Br)CC=CO1 | 29.2 ± 0.8 | -2.7 ± 0.9
C=C(C)COC(=O)OC.Cl | COC(=O)OCC(C)(C)Cl | 33.5 ± 0.7 | -20.7 ± 0.7
C=C(CS)CS.C=CC1(C)C=C1 | CC(C/C(=C/S)CS)C1(C)C=C1 | 38.9 ± 0.8 | -23.8 ± 0.8
COC(=O)OCSC.NN | COC(O)(NN)OCSC | 39.7 ± 0.7 | 2.9 ± 0.7
C=CC1SN1C.FC1=NCC1S | C[C@H]([C@@H]1SN1C)[C@@]1(F)N=C[C@H]1S | 43.1 ± 0.9 | -25.0 ± 0.8
C1=COCNN1.CC1NC1(F)F | C[C@H]1N([C@H]2COCNN2)C1(F)F | 44.3 ± 0.8 | -11.7 ± 0.8
COC(=O)OCCC(C)=O.c1cc[nH]c1 | COC(O)(OCCC(C)=O)n1cccc1 | 48.0 ± 1.1 | 8.1 ± 1.1
COC(=O)COC(=O)OC.N | COC(=O)COC(N)(O)OC | 49.0 ± 0.8 | 5.2 ± 0.8
COC(=O)OCc1ccc(Cl)cc1.Cl | COC(=O)OC[C@H]1C=CC(Cl)=C[C@@H]1Cl | 50.1 ± 1.0 | 15.7 ± 1.0
C=CC=C.COC(=O)OCF | C/C=C\CC(F)OC(=O)OC | 58.7 ± 2.2 | -26.5 ± 0.8
FCOCS.N/C(Cl)=C(/F)Cl | N[C@H](Cl)[C@](F)(Cl)SCOCF | 59.4 ± 2.1 | -23.8 ± 0.8
C1NC2=C1N=NN2.NP1CC1CF | NP1[C@H](CF)[C@H]1[C@]12NCC1=NNN2 | 59.8 ± 1.0 | -9.8 ± 0.9
COC(=O)OCC(F)F.c1cc[nH]c1 | COC(O)(OCC(F)F)c1cc[nH]c1 | 75.9 ± 1.0 | 7.1 ± 1.0
CCO.COC(=O)OC | COC(O)(OC)C(C)O | 83.1 ± 0.4 | 4.5 ± 0.4